[1,4] hydrogen shift, calculated (gas phase, electronic energies; closed-shell steps only)

barrier in kcal/mol
NC1CNN=C1[SiH2]CNS | [NH3+]C1C[N-]N=C1[SiH2]CNS | 44.5 ± 0.7
C=C1NCO1 | CC1=[NH+][CH-]O1 | 77.5 ± 0.4
CC=C=C(C)NS | C/C=C/C(C)=[NH+]\[S-] | 17.2 ± 0.5
C=C(SC)C(=C)C(N)=O | C=[S+][C-](C)C(=C)C(N)=O | 80.1 ± 2.1
FC#CSC[SiH3] | F/C=[C-]/[S+]=C\[SiH3] | 54.0 ± 0.4
CC/C=C(\N)SN | CCCC(N)=S=N | 40.8 ± 0.5